Computed reactant, transition state and product (gas phase, no zero-point energy; ±3 kJ/mol)

C=[N+]([O-])[O-].O/C=C/C(F)(F)F → C[N+](=O)[O-].[O-]/C=C/C(F)(F)F (hydrogen transfer between molecules)

Start (Å)
C 1.1 -0.3 0.3
C 1.3 0.4 -0.8
O 0.5 1.1 -1.5
C 2.1 -1.0 1.1
F 2.0 -2.3 1.1
F 3.4 -0.7 0.5
F 2.2 -0.6 2.3
H 0.0 -0.5 0.7
H 2.4 0.6 -1.1
H -0.5 1.1 -1.1
C -2.1 1.2 -0.3
N -2.4 -0.1 -0.1
O -3.1 -0.7 -1.0
O -2.0 -0.7 0.9
H -1.8 1.7 0.6
H -2.7 1.7 -1.1

Saddle point (Å), 5 kJ/mol above the start
C 1.1 -0.3 0.3
C 1.3 0.4 -0.7
O 0.4 1.1 -1.5
C 2.2 -0.9 1.1
F 2.1 -2.3 1.1
F 3.4 -0.7 0.6
F 2.3 -0.5 2.4
H 0.1 -0.5 0.7
H 2.3 0.6 -1.1
H -0.6 1.0 -1.0
C -2.0 1.2 -0.4
N -2.5 -0.1 -0.2
O -3.1 -0.7 -1.1
O -2.2 -0.7 0.9
H -1.8 1.7 0.5
H -2.6 1.7 -1.1

Product (Å), -41 kJ/mol from the start
C 1.4 -0.6 0.2
C 1.3 -0.1 -1.1
O 0.4 -0.2 -1.9
C 2.6 -0.4 1.1
F 3.1 -1.5 1.5
F 3.6 0.3 0.5
F 2.3 0.3 2.3
H 0.6 -1.2 0.6
H 2.2 0.5 -1.4
H -1.2 0.2 -0.9
C -1.8 0.8 -0.2
N -3.2 0.2 -0.2
O -4.0 0.6 -1.0
O -3.4 -0.7 0.6
H -1.5 0.7 0.8
H -2.0 1.8 -0.6

Changing bonds at start, saddle and product (Å; atoms numbered as listed): O3–H10 1.01, 1.16, 1.93; H10–C11 1.81, 1.47, 1.10